Calculated reactions, lowest barriers found (gas phase, electronic energies)

O=Cc1cccc([O-])c1
1. O=Cc1[c-]c(O)ccc1; barrier 228 ± 2 kJ/mol; energy change 141 ± 2 kJ/mol
2. O=Cc1cc[c-]c(O)c1; barrier 233 ± 2 kJ/mol; energy change 153 ± 2 kJ/mol
3. O=CC1=CC(=O)C[C-]=C1; barrier 328 ± 2 kJ/mol; energy change 266 ± 8 kJ/mol
4. O=[C-]c1cccc(O)c1; barrier 512 ± 2 kJ/mol; energy change 198 ± 2 kJ/mol
5. [O-]/C=C1/C=C=CC(O)=C1; barrier 616 ± 2 kJ/mol; energy change 200 ± 2 kJ/mol


[O-]c1cccc(C(F)F)c1
1. Oc1[c-]c(C(F)F)ccc1; barrier 226 ± 3 kJ/mol; energy change 139 ± 3 kJ/mol
2. Oc1[c-]ccc(C(F)F)c1; barrier 239 ± 3 kJ/mol; energy change 159 ± 3 kJ/mol
3. O=C1C=C(C(F)F)C=[C-]C1; barrier 322 ± 3 kJ/mol; energy change 254 ± 3 kJ/mol
4. Oc1cccc([C-](F)F)c1; barrier 507 ± 3 kJ/mol; energy change 171 ± 3 kJ/mol
5. Oc1c[c-]cc(C(F)F)c1; barrier 611 ± 3 kJ/mol; energy change 208 ± 3 kJ/mol
6. Oc1cc[c-]c(C(F)F)c1; barrier 629 ± 9 kJ/mol; energy change 192 ± 3 kJ/mol